Computed reactant, transition state and product (gas phase, electronic energies; from a machine-learned potential, ±0.5 kcal/mol)

CCN(C=S)C(=O)O → CC/N=C/S.O=C=O (loss of carbon dioxide)

Reactant (Å):
C -1.110 -0.327 1.554
C 0.283 0.033 1.078
N 0.377 0.049 -0.393
C 0.844 -1.056 -1.014
S 1.047 -1.383 -2.611
C -0.114 1.248 -1.010
O -0.530 2.134 -0.318
O -0.077 1.301 -2.323
H -1.832 0.408 1.207
H -1.402 -1.311 1.190
H -1.134 -0.344 2.642
H 0.571 1.018 1.430
H 1.017 -0.688 1.431
H 1.119 -1.821 -0.295
H 0.293 0.468 -2.707

Transition state (Å), 15.3 kcal/mol above it:
C -1.144 -0.297 1.554
C 0.276 0.005 1.114
N 0.377 0.021 -0.348
C 0.866 -1.008 -0.946
S 1.057 -1.267 -2.627
C -0.193 1.449 -1.084
O -0.463 2.234 -0.223
O -0.192 1.340 -2.297
H -1.827 0.452 1.160
H -1.458 -1.281 1.208
H -1.204 -0.279 2.641
H 0.580 0.988 1.460
H 0.973 -0.740 1.498
H 1.212 -1.833 -0.329
H 0.490 -0.054 -2.917

Product (Å), at +2.1 kcal/mol:
C -1.119 -0.344 1.597
C 0.326 -0.203 1.147
N 0.398 -0.220 -0.308
C 1.015 -1.188 -0.841
S 1.192 -1.401 -2.568
C -0.561 2.224 -1.394
O -0.705 2.613 -0.312
O -0.436 1.885 -2.498
H -1.728 0.439 1.151
H -1.523 -1.309 1.294
H -1.191 -0.263 2.679
H 0.717 0.758 1.482
H 0.945 -0.992 1.588
H 1.500 -1.983 -0.267
H 0.521 -0.287 -2.889

Changing bonds at start, saddle and product (Å; atoms numbered as listed): N3–C6 1.43, 1.70, 2.84; O8–H15 0.99, 1.67, 2.41; S5–H15 2.00, 1.37, 1.34


C/C=C\CCOC=C=CO → C/C=C\CCO/C=C/C=O ([1,3] hydrogen shift)

Reactant (Å):
C 1.163 -1.863 1.443
C -0.222 -2.304 1.093
C -0.799 -2.250 -0.111
C -0.181 -1.728 -1.373
C -0.596 -0.300 -1.668
O -0.000 0.536 -0.681
C -0.451 1.821 -0.694
C 0.133 2.786 -0.025
C 0.672 3.798 0.604
O 0.398 4.183 1.887
H 1.726 -2.685 1.889
H 1.710 -1.490 0.583
H 1.126 -1.062 2.181
H -0.816 -2.696 1.911
H -1.827 -2.588 -0.194
H 0.907 -1.765 -1.331
H -0.491 -2.346 -2.217
H -0.254 0.008 -2.660
H -1.685 -0.199 -1.629
H -1.348 1.994 -1.282
H 1.415 4.441 0.155
H -0.251 3.572 2.246

Transition state (Å), 40.0 kcal/mol above it:
C 0.912 -1.931 1.556
C -0.405 -2.410 1.035
C -0.853 -2.321 -0.220
C -0.115 -1.708 -1.374
C -0.451 -0.241 -1.562
O 0.022 0.461 -0.408
C -0.043 1.789 -0.465
C 0.302 2.567 0.586
C 0.227 3.962 0.470
O 0.557 4.481 1.593
H 1.399 -2.709 2.144
H 1.584 -1.619 0.762
H 0.764 -1.070 2.209
H -1.069 -2.859 1.768
H -1.850 -2.689 -0.433
H 0.963 -1.796 -1.248
H -0.374 -2.227 -2.299
H 0.037 0.161 -2.452
H -1.531 -0.094 -1.650
H -0.391 2.192 -1.419
H -0.039 4.619 -0.355
H 0.682 3.304 1.887

Product (Å), at -29.6 kcal/mol:
C 0.885 -2.160 1.666
C -0.466 -2.430 1.087
C -0.864 -2.196 -0.166
C -0.033 -1.612 -1.269
C -0.328 -0.145 -1.507
O 0.147 0.587 -0.373
C -0.032 1.910 -0.440
C 0.358 2.747 0.533
C 0.116 4.169 0.362
O 0.403 5.024 1.175
H 1.325 -3.075 2.066
H 1.573 -1.733 0.942
H 0.802 -1.457 2.496
H -1.197 -2.851 1.769
H -1.892 -2.425 -0.423
H 1.032 -1.721 -1.071
H -0.240 -2.140 -2.203
H 0.186 0.212 -2.402
H -1.401 0.024 -1.621
H -0.517 2.288 -1.337
H -0.368 4.450 -0.594
H 0.837 2.395 1.434

Bond lengths, start to saddle to product (Å; atoms in order): O10–H22 0.96, 1.22, 2.68; C8–H22 2.43, 1.54, 1.08


C=CCCOC(=O)OCC(=O)OC → C=CC=C.COC(=O)COC(=O)O (loss of butadiene)

Reactant (Å):
C 0.665 1.966 0.856
O 1.127 0.775 0.189
C 0.182 -0.122 -0.059
O -0.985 -0.038 0.220
O 0.750 -1.150 -0.705
C -0.138 -2.227 -0.937
C 0.061 2.950 -0.130
C 1.036 3.391 -1.178
C 1.391 4.659 -1.380
C -0.453 -2.959 0.350
O 0.058 -2.744 1.414
O -1.375 -3.899 0.119
C -1.749 -4.657 1.278
H 1.559 2.374 1.321
H -0.056 1.684 1.619
H 0.378 -2.901 -1.614
H -1.065 -1.888 -1.392
H -0.811 2.480 -0.588
H -0.294 3.816 0.432
H 1.473 2.611 -1.791
H 2.102 4.928 -2.147
H 0.973 5.459 -0.784
H -2.130 -3.993 2.048
H -2.519 -5.341 0.942
H -0.891 -5.201 1.663

Transition state (Å), 49.6 kcal/mol above it:
C 1.836 2.074 0.976
O 1.863 0.187 0.581
C 0.854 -0.249 -0.010
O -0.200 0.406 -0.264
O 0.954 -1.517 -0.436
C -0.232 -2.147 -0.881
C 0.801 2.739 0.300
C 1.106 3.435 -0.962
C 0.424 4.471 -1.457
C -0.959 -2.751 0.301
O -0.789 -2.432 1.446
O -1.820 -3.688 -0.112
C -2.550 -4.326 0.946
H 2.849 2.109 0.602
H 1.739 1.865 2.030
H 0.066 -2.929 -1.570
H -0.895 -1.447 -1.389
H 0.169 1.599 -0.016
H 0.023 3.166 0.925
H 1.951 3.048 -1.522
H 0.706 4.924 -2.395
H -0.424 4.891 -0.932
H -3.138 -3.594 1.492
H -3.189 -5.053 0.461
H -1.861 -4.813 1.630

Product (Å), at +9.2 kcal/mol:
C 0.839 2.486 1.751
O 2.237 0.214 -0.292
C 1.216 -0.361 -0.530
O -0.014 0.085 -0.241
O 1.196 -1.538 -1.166
C -0.041 -2.210 -1.311
C 0.340 3.238 0.758
C 0.978 3.386 -0.542
C 0.471 4.148 -1.517
C -0.505 -2.806 -0.000
O 0.069 -2.716 1.049
O -1.657 -3.459 -0.192
C -2.194 -4.074 0.988
H 1.766 1.942 1.623
H 0.335 2.411 2.702
H 0.141 -3.015 -2.019
H -0.817 -1.560 -1.706
H 0.094 0.926 0.230
H -0.589 3.778 0.910
H 1.896 2.831 -0.702
H 0.960 4.237 -2.476
H -0.445 4.705 -1.370
H -2.325 -3.332 1.771
H -3.145 -4.494 0.689
H -1.522 -4.851 1.342

Bond lengths, start to saddle to product (Å; atoms in order): C1–O2 1.44, 1.93, 3.36; C7–H18 1.09, 1.34, 2.38; O4–H18 2.65, 1.27, 0.97